[1,5] hydrogen shift: 6 computed examples (gas phase, no zero-point energy; closed-shell steps only; from a machine-learned potential)

barrier, reaction energy in kcal/mol
C=C(F)C(=C)N(C)C(C)S>>C=C(F)/C(C)=[N+](/C)C(C)[S-]  35.4 ± 0.7  21.6 ± 0.7
C/C(=C/Br)NC[SiH3]>>C/C(CBr)=[NH+]\C[SiH2-]  59.3 ± 2.1  37.6 ± 0.5
BCC(C)N(CC)/C(O)=C/C>>[BH2-]=CC(C)/[N+](CC)=C(/O)CC  27.4 ± 0.8  16.0 ± 0.8
C#CC(O)/C=N\C(=O)Cl>>C#C/C(O)=C/N=C(\O)Cl  38.1 ± 0.6  1.2 ± 0.6
C/N=C1\CCC(F)=C1C>>CNC1=C(C)C(F)=CC1  92.8 ± 0.6  8.3 ± 0.6
ClC#C/C(Cl)=C1\CN1>>ClC=C=C(Cl)C1=CN1  66.1 ± 0.6  26.9 ± 0.6